Substituent effects on [R]C=CC#N with cyanomethanide (hydrogen transfer between molecules), computed (gas phase, electronic energies; relative to the pair in contact; lowest routes found; machine-learned potential)

R = propynyl: CC#C/C=C\C#N.[CH2-]C#N → CC#N.C[C-]=C=C=CC#N

barrier, kcal/mol
CC(=O)O/C=C\C#N.[CH2-]C#N → CC#N.CC(=O)O/[C-]=C\C#N: 9.7 ± 0.8
CC#C/C=C\C#N.[CH2-]C#N → CC#N.C[C-]=C=C=CC#N: 11.9 ± 0.7
N#C/C=C\CF.[CH2-]C#N → CC#N.N#C/C=[C-]\CF: 12.8 ± 0.6
N#C/C=C\c1ccncc1.[CH2-]C#N → CC#N.N#CC=C=C1C=C[N-]C=C1: 12.9 ± 0.9
N#C/C=C\c1ccc(Cl)cc1.[CH2-]C#N → CC#N.N#C/C=[C-]\c1ccc(Cl)cc1: 14.2 ± 1.0
C=CC#N.[CH2-]C#N → CC#N.[CH-]=CC#N: 16.5 ± 0.5